Loss of hydrogen fluoride, calculated (gas phase, no zero-point energy; products apart; closed-shell steps only; ±0.6 kcal/mol)

(barrier, reaction energy; kcal/mol)
- O=C(SO)C(Br)OF → F.O=C(Br)C(=O)SO: 37.4, -81.8
- CCC(F)(Cl)CCO → CC/C(Cl)=C/CO.F: 63.7, 16.6
- C=CC(F)CBr → C=C/C=C/Br.F: 65.3, 10.5
- CNC1COCC/C1=C(\C)F → CC1=C2CCOCC2NC1.F: 90.7, -5.0
- CS[C@]1(Br)CN[C@@H](F)S1 → CSC1(Br)CN=CS1.F: 38.4, 6.3
- OCC(F)C1CC1 → F.O/C=C\C1CC1: 61.5, 11.2
- O=C(O)NC(F)CS → F.O=C(O)/N=C\CS: 57.6, 27.3
- C=C(F)C(C)C(C)C → C#CC(C)C(C)C.F: 73.6, 26.7
- O=C(F)[Si@H]1C[C@@H]1F → F.O=C(F)[SiH]1C=C1: 61.9, 9.2
- CC(F)CC(=O)C(N)N → C/C=C/C(=O)C(N)N.F: 58.5, 13.4
- C=CC1=NC[C@H]([C@](C)(F)S)O1 → C=CC1=NCC(C(C)=S)O1.F: 44.2, 12.8
- CC[C@H](S)[C@](C)(N)F → C=C(N)C(S)CC.F: 42.1, 19.5
- CO[C@]1(F)N[C@H]1OCF → COC1=NC1OCF.F: 54.4, 15.3
- O=C=C[C@H]1O[C@@H](F)[C@@]1(F)Cl → F.O=C=CC1=C(Cl)C(F)O1: 78.2, 17.1
- O=C(O)NC(F)CS → F.O=C(O)/N=C/CS: 60.5, 24.4
- CCC(F)(Cl)CCO → C/C=C(/Cl)CCO.F: 64.4, 17.2
- CSC(C)(F)CC=N → C=C(CC=N)SC.F: 54.3, 14.4
- C=CC(F)CBr → C=C/C=C\Br.F: 61.4, 10.2
- FC1=CCCCC=N1 → C1#CN=CCCC1.F: 80.8, 54.4
- CCC(C)(F)ONC → C/C=C(\C)ONC.F: 48.1, 21.8